Easiest calculated reactions found for N#CCBr, by partner (electronic energies, gas phase; relative to separate molecules; ±0.6 kcal/mol)

| partner | products | barrier (kcal/mol) | reaction energy (kcal/mol) |
|---|---|---|---|
| pyrrole | BrCC1=N[C@@H]2C=C[C@H]1N2 | 33 | 18 |
| silane | [SiH3]/N=C/CBr | 50 | -24 |
| hydrogen sulfide | N=C(S)CBr | 49 | -10 |
| phosphoric acid | N=C(CBr)OP(=O)(O)O | 46 | -10 |
| isoprene | CC1=CCC(CBr)=NC1 | 29 | -28 |